Lowest calculated barriers found (gas phase, electronic energies; reactants and products apart; machine-learned potential, ±0.6 kcal/mol)

reactant: FC(F)(F)OC1CO1.O
product: OCC(O)OC(F)(F)F
reaction energy: -30 kcal/mol
barrier: 46 kcal/mol

reactant: FC(F)(F)OC1CO1.O
product: F.OC(F)(F)OC1CO1
reaction energy: -3 kcal/mol
barrier: 72 kcal/mol